Isomers, calculated energies in kcal/mol (electronic energies, gas phase; best shapes found; machine-learned potential)

CC(=O)C(Br)CS  0.0
C[C@@]1(O)SC[C@H]1Br  6.2 ± 0.5
C[C@@]1(O)SC[C@@H]1Br  8.3 ± 0.5
C/C(O)=C(\Br)CS  12.0 ± 0.5
C=C(O)C(Br)CS  13.1 ± 0.5
C/C([O-])=C(\Br)C[SH2+]  57.6 ± 0.5

---

N#CCCBr  0.0
CC(Br)C#N  2.4 ± 0.3
CC1(Br)C=N1  40.4 ± 0.4
CC1N=C1Br  41.3 ± 0.3
CC=C=NBr  43.8 ± 0.3

---

CC(=O)N=C=CC=[N+](C)C  0.0
C=C(O)N=C=CC=[N+](C)C  12.7 ± 0.7
CC(=[OH+])N=C=C=CN(C)C  13.6 ± 0.7

---

CCC1(O)C=CCCO1  0.0
CCC(=O)/C=C\CCO  4.2 ± 0.4
CCO/C=C\C(=O)CC  9.6 ± 0.4
C/C=C(O)/C=C/OCC  18.1 ± 0.4
CC/C(O)=C/C1CCO1  21.7 ± 0.4

---

C=Nc1[nH]cc(C)c1S  0.0
C=NC1N=CC(C)=C1S  13.8 ± 0.6
C=NC1=NC=C(C)C1S  14.6 ± 0.6
C=[NH+]C1N=CC(C)=C1[S-]  28.8 ± 0.6

---

C=C/C(S)=C1/COC=N1  0.0
CC1S/C1=C1\COC=N1  7.8 ± 0.7
C/C=C(/[S-])C1=[N+]=COC1  30.1 ± 2.1
C=C(/N=C\[O-])C1=[S+]C1C  51.5 ± 2.1

---

COC1=CCNC1(F)C=O  0.0
CO[C@@]12CCN1[C@@]2(F)C=O  36.1 ± 0.7
CO[C@@]12CCN1[C@]2(F)C=O  39.9 ± 0.7

---

C=C1OC=CC(C)=C1C  0.0
C[C@@]12C=C[C@]1(C)CC2=O  21.3 ± 0.4
C=C(O)C1(C)C=CC1=C  30.5 ± 0.4
C=C1O[C@@H]2C=C(C)[C@]12C  37.4 ± 0.4

---

CSC(Br)CC(F)F  0.0
CSCCC(F)(F)Br  0.5 ± 0.6
CSCC(Br)C(F)F  1.6 ± 0.6
CSC[C@@H](F)[C@H](F)Br  9.6 ± 0.6

---

CC(=O)CC(C)Br  0.0
CC(=O)CCCBr  0.8 ± 0.5
C/C(O)=C/C(C)Br  8.5 ± 0.5
C/C(O)=C\C(C)Br  10.5 ± 0.5
C=C(O)CC(C)Br  11.3 ± 0.5
C[C@]1(O)C[C@H](Br)C1  17.8 ± 0.5